Isomers by computed energy, kJ/mol (gas phase, electronic energies; best shapes found; machine-learned potential, ±2 kJ/mol)

| isomer | energy |
|---|---|
| NC(N)=C(O)C(F)=C=C=S | 0 |
| NC(N)C(=O)C(F)=C=C=S | 66 |
| NC1[NH2+]C([S-])=C=C(F)C1=O | 126 |

---

| isomer | energy |
|---|---|
| CC1NBC[SiH2]O1 | 0 |
| CC(=O)NBC[SiH3] | 101 |
| BC[SiH2]NC(C)=O | 156 |
| C/C(O)=N/BC[SiH3] | 166 |
| C/C(O)=N\BC[SiH3] | 166 |
| C=C(O)NBC[SiH3] | 187 |